Lowest calculated barriers found (gas phase, electronic energies; products apart; machine-learned potential)

product, barrier, reaction energy (kcal/mol)

C=C(SCC)[C@H]1[C@@H]2CN21
C=N/C=C/C(=C)SCC	33.2 ± 0.6	-29.2 ± 0.6
C=C/N=C\C(=C)SCC	40.2 ± 0.6	-25.9 ± 0.6
C=C.CC(=S)[C@H]1[C@@H]2CN21	44.8 ± 0.7	19.9 ± 0.7
CCS/C(C)=C/C1=NC1	77.6 ± 2.1	-18.0 ± 0.6


Br[C@H]1NN=C1[C@@H]1CO1
N=N/C(=C/Br)C1CO1	28.4 ± 0.6	-3.7 ± 0.6
N=N/C(=C\Br)C1CO1	39.3 ± 0.6	-5.6 ± 0.6
Br.C1=NN=C1C1CO1	55.6 ± 0.6	42.9 ± 0.7
OC/C=C1\N=NC1Br	77.0 ± 0.6	-10.8 ± 0.6


CCC(F)=C=CP
CC/C(F)=C/C=P	45.6 ± 0.5	-21.3 ± 0.5
CC/C(F)=C\C=P	49.9 ± 0.5	-20.2 ± 0.5
CC/C(F)=C1/CP1	52.3 ± 2.1	-10.7 ± 0.5
CCC(F)C1=CP1	54.1 ± 2.1	-1.5 ± 0.5
CCC#CC=P.F	59.9 ± 0.6	6.5 ± 0.5
CCC#CC(F)P	63.4 ± 0.5	2.5 ± 0.5
C=C.FC#CCP	66.7 ± 0.5	44.5 ± 0.5
CC=C=C=CP.F	69.0 ± 0.5	17.1 ± 0.5